Isomers by computed energy, eV (electronic energies, gas phase; best shapes found; from a machine-learned potential)

Cc1ccc(/C=C2/C=CN=CC2)o1 < CC(=O)CC1=CC=C2C=CN=CC21 < CC(=O)CC=C=Cc1ccncc1 < C[C@@]1(O)C[C@@H]1C#Cc1ccncc1
0.00, 0.16 ± 0.04, 0.19 ± 0.04, 1.05 ± 0.04

---

CP1CCPC1 < C=CP(C)CP < C/C=P(\C)=C/P
0.00, 1.08 ± 0.02, 2.33 ± 0.02

---

C=C/C=C\C=C1CC1 < C/C=C\C#CC1CC1 < C1=CC2=CC2CCC1 < C=CC=C=CC1CC1 < C#C/C=C\CC1CC1 < C/C=C\C1=CC12CC2
0.00, 0.08 ± 0.01, 0.11 ± 0.01, 0.21 ± 0.01, 0.30 ± 0.01, 1.29 ± 0.01

---

C/C(C(=O)Cl)=C1/SC1=O ≈ C/C(C(=O)Cl)=C(\[S-])C#[O+] < CC1(C(=O)Cl)SC1=C=O
0.00, 0.00, 0.57 ± 0.03

---

CC(=O)O/C=C(/C=O)C(F)(F)F < C#CC(OC(C)=O)OC(F)(F)F < CC(=O)OC=C=COC(F)(F)F < C=C(O)OC=C=COC(F)(F)F
0.00, 1.05 ± 0.04, 1.14 ± 0.04, 2.29 ± 0.04

---

CN([SiH3])CNC=O < CN([SiH3])C/N=C/O < C=NC(O)N(C)[SiH3]
0.00, 0.52 ± 0.02, 0.82 ± 0.02